Calculated barriers (electronic energies, gas phase; relative to separate molecules; closed-shell steps only; from a machine-learned potential)

Start: C=C(CN)C(=O)N=N

| product | barrier (kcal/mol) | kind |
|---|---|---|
| CC(=C=O)CN.N#N | 24 ± 1 | loss of nitrogen |
| C=C([C]O)CN.N#N | 26 ± 1 | loss of nitrogen |
| C=C1CNNNC1=O | 55 ± 1 |  |
| NCC1=C[NH2+]N=C1[O-] | 56 ± 1 |  |
| C=C=C(O)N=N.C=N | 60 ± 1 |  |

---

Start: C=C(OC)C(C)CS

| product | barrier (kcal/mol) | kind |
|---|---|---|
| C/C=C(/C)OC.C=S | 38 ± 1 |  |
| CO[C@]1(C)SC[C@H]1C | 43 ± 1 |  |
| C=C(CC)OC.C=S | 81 ± 1 |  |
| C#CC(C)CS.CO | 86 ± 1 | loss of methanol |

---

Start: CCN/C(C=C=O)=C\C#N

| product | barrier (kcal/mol) | kind |
|---|---|---|
| CC/N=C(/C=C=N)C=C=O | 50 ± 1 | [1,5] hydrogen shift |

---

Start: CC(C)(O)SS.CC(O)([SiH3])Cl

| product | barrier (kcal/mol) | kind |
|---|---|---|
| CC(=O)[SiH3].CC(C)(O)[SH+]S.[Cl-] | 27 ± 1 | loss of chloride |
| CC(C)(O)S.CC(O)(Cl)[SiH2]S | 66 ± 1 |  |

---

Start: CC1=C(/C=C(/O)C(C)C)C1

| product | barrier (kcal/mol) | kind |
|---|---|---|
| CC(C)=C(O)/C=C1/CC1C | 46 ± 1 | [1,5] hydrogen shift |
| C[C@H]1C[C@@]2(C)CC2=C[C@H]1O | 90 ± 2 |  |

---

Start: CC1ON(S)C/C1=C/CO

| product | barrier (kcal/mol) | kind |
|---|---|---|
| CC(O)/C(=C\CO)CN=S | 41 ± 1 |  |

---

Start: CC#CC1CN1.CC12O[S+]1[C-]2CF

| product | barrier (kcal/mol) | kind |
|---|---|---|
| C=C=C([C@H]1CN1)[C@]1(C)OS[C@H]1CF | 40 ± 1 |  |

---

Start: C[C@]1(NS)C[C@H]1/C=C/Cl

| product | barrier (kcal/mol) | kind |
|---|---|---|
| C/C(C/C=C\CCl)=N/S | 37 ± 1 |  |
| C/C(C/C=C\CCl)=[NH+]/[S-] | 37 ± 1 |  |
| C[C@]1([NH2+][S-])C[C@H]1/C=C/Cl | 44 ± 1 | [1,2] hydrogen shift |
| C[C@@]1(NS)C=C[C@H](Cl)C1 | 52 ± 2 | [1,3] shift of a group |
| C=C(C/C=C/CCl)NS | 53 ± 1 |  |
| C#C[C@@H]1C[C@]1(C)NS.Cl | 72 ± 1 | loss of hydrogen chloride |

---

Start: N#CSC1(C#CCl)CS1

| product | barrier (kcal/mol) | kind |
|---|---|---|
| S=C=NC(Cl)=C=C1CS1 | 32 ± 1 | [3,3] sigmatropic shift |
| C=C(C#CCl)SN=C=S | 42 ± 1 |  |
| S=C=NCC(=S)C#CCl | 50 ± 1 |  |
| N#CSC(Cl)=C=C1CS1 | 53 ± 2 | [1,3] shift of a group |
| ClC#CC1=CS1.N=C=S | 59 ± 1 |  |
| S=C=NC1=C(Cl)C12CS2 | 66 ± 1 |  |

---

Start: CC(C)(C)[OH+]OCCF

| product | barrier (kcal/mol) | kind |
|---|---|---|
| CC(C)C[OH+]OCCF | 30 ± 1 |  |
| C/C=[O+]\OC(C)(C)C.F | 44 ± 1 | loss of hydrogen fluoride |
| CC(F)O[OH+]C(C)(C)C | 70 ± 1 |  |

---

Start: C=C1SCCC1SC

| product | barrier (kcal/mol) | kind |
|---|---|---|
| C=S.CC1=CCCS1 | 40 ± 1 |  |
| C=CC(SC)C(=C)S | 74 ± 2 |  |
| C=CC(SC)C(C)=S | 82 ± 1 |  |

---

Start: CCC(N)(F)C(C)=O

| product | barrier (kcal/mol) | kind |
|---|---|---|
| C/C=C(\N)C(C)=O.F | 44 ± 1 | loss of hydrogen fluoride |
| CCC(=N)C(C)=O.F | 44 ± 1 | loss of hydrogen fluoride |
| CC[C@]1(F)N[C@@]1(C)O | 57 ± 1 |  |
| C=C(O)C(N)(F)CC | 72 ± 1 | [1,3] hydrogen shift |
| C/C=C(/F)C(C)=O.N | 84 ± 1 | loss of ammonia |
| CC.CC(=O)C(=N)F | 105 ± 1 | loss of ethane |